Reactions found by calculation (gas phase, electronic energies; products apart; machine-learned potential)

reactant: C/C=C(\C)[C@H:1]([NH2:2])[O:3][C@@H](O)CF
product: C/C=C(\C)[CH:1]=[NH:2].OC(CF)[OH:3]
bonds: broken C1–O3, N2–H4; formed O3–H4
barrier: 43 ± 1 kcal/mol
reaction energy: 11 ± 1 kcal/mol

reactant: C/C=C(\C)[C@H](N)[O:1][C@H:2](CF)[OH:3]
product: C/C=C(\C)C(N)[OH:1].FC[CH:2]=[O:3]
bonds: broken O1–C2, O3–H4; formed O1–H4
barrier: 45 ± 1 kcal/mol
reaction energy: 16 ± 1 kcal/mol

reactant: C/[CH:1]=[C:2](\C)[C@H](N)O[C@H](CF)[OH:3]
product: C[CH2:1][C@:2]1(C)[C@H](N)O[C@H](CF)[O:3]1
bonds: broken O3–H4; formed C1–H4, C2–O3
barrier: 59 ± 1 kcal/mol
reaction energy: -13 ± 1 kcal/mol

reactant: C/[CH:1]=[C:2](\C)[C@H](N)O[C@H](CF)[OH:3]
product: C[C@H:1]1[C@H:2](C)[C@H](N)O[C@H](CF)[O:3]1
bonds: broken O3–H4; formed C1–O3, C2–H4
barrier: 69 ± 1 kcal/mol
reaction energy: -10 ± 1 kcal/mol

reactant: C/[CH:1]=[C:2](\C)[C@H](N)O[C@@H:3](O)CF
product: C[CH2:1][C@@:2]1(C)[C@H](N)O[C@@:3]1(O)CF
bonds: broken C3–H4; formed C1–H4, C2–C3
barrier: 95 ± 1 kcal/mol
reaction energy: -6 ± 1 kcal/mol

---

reactant: C[C@@H]1C[O:1][C@@H:2]1[SH:3]
product: CC(C[OH:1])[CH:2]=[S:3]
bonds: broken O1–C2, S3–H4; formed O1–H4
barrier: 34 ± 1 kcal/mol
reaction energy: -10 ± 1 kcal/mol

reactant: C[C@@H:1]1[CH2:2][O:3][C@@H:4]1S
product: C/[CH:1]=[CH:4]/S.[CH2:2]=[O:3]
bonds: broken C1–C2, O3–C4
barrier: 58 ± 2 kcal/mol
reaction energy: 11 ± 1 kcal/mol

reactant: C[C@@H:1]1[CH2:2][O:3][C@@H:4]1S
product: C/[CH:1]=[CH:4]\S.[CH2:2]=[O:3]
bonds: broken C1–C2, O3–C4
barrier: 58 ± 2 kcal/mol
reaction energy: 11 ± 1 kcal/mol

reactant: C[C@@H:1]1CO[C@@H:2]1[SH:3]
product: C[CH2:1]CO[CH:2]=[S:3]
bonds: broken C1–C2, S3–H4; formed C1–H4
barrier: 68 ± 1 kcal/mol
reaction energy: -15 ± 1 kcal/mol

reactant: C[C@@H:1]1C[O:2][C@@H]1S
product: C[C-:1]1C[OH+:2]C1S
bonds: broken C1–H3; formed O2–H3
barrier: 91 ± 1 kcal/mol
reaction energy: 88 ± 1 kcal/mol